Lowest calculated barriers found (gas phase, no zero-point energy; ±0.6 kcal/mol)

# C=C1C(C)=N[C@H](S)[C@@H]1C

| product | barrier (kcal/mol) | reaction energy (kcal/mol) | kind |
|---|---|---|---|
| C=C1C(C)=[NH+][C@H]([S-])[C@@H]1C | 31.4 | +19.0 | [1,3] hydrogen shift |
| C/C=C(C)/C(C)=N\C=S | 48.8 | +15.0 |  |
| CC1=C(CS)C(C)C=N1 | 58.0 | +0.5 | [1,5] shift of a group |
| CC1=C(C)C(C)C(S)=N1 | 70.7 | -5.9 | [1,5] hydrogen shift |
| C=C(CC)/C(C)=N\C=S | 75.4 | +16.6 |  |